Computed reactions and their energies (gas phase, electronic energies; products apart; closed-shell steps only)

{"reactant": "N[C@H]1C(=O)O[C@H]1O", "reactions_kcal_mol": [{"product": "NC(C=O)C(=O)O", "reaction_energy": -10.9, "error": 0.5}, {"product": "N=CC(=O)O[CH-][OH2+]", "reaction_energy": 81.0, "error": 0.8}]}

---

{"reactant": "C=C=C(S)OC(C)Br", "reactions_kcal_mol": [{"product": "Br.C=C=C(S)OC=C", "reaction_energy": 24.9, "error": 0.6, "type": "loss of hydrogen bromide"}, {"product": "C=CC(=S)OC(C)Br", "reaction_energy": -29.3, "error": 0.6, "type": "[1,3] hydrogen shift"}, {"product": "CC=O.SC#CCBr", "reaction_energy": 10.3, "error": 0.6, "type": "loss of acetaldehyde"}, {"product": "C=C=C=S.CC(O)Br", "reaction_energy": 12.9, "error": 0.6}, {"product": "CC#CS.CC(=O)Br", "reaction_energy": -4.9, "error": 0.6}, {"product": "C=CBr.C=CC(=O)S", "reaction_energy": -11.1, "error": 0.6}, {"product": "CC1=C(OC(C)Br)S1", "reaction_energy": 12.1, "error": 0.6}]}

---

{"reactant": "OCC1=CC12CC2", "reactions_kcal_mol": [{"product": "OCC1=C2CCC12", "reaction_energy": 19.9, "error": 0.3, "type": "[1,3] shift of a group"}, {"product": "CCC1=CC/1=C/O", "reaction_energy": -13.8, "error": 0.3}, {"product": "C=C=CC1(O)CC1", "reaction_energy": -30.1, "error": 0.3}, {"product": "C(=C1\\CO1)/C1CC1", "reaction_energy": -21.8, "error": 0.3}, {"product": "C1CC12CC21CO1", "reaction_energy": -6.4, "error": 0.3}]}

---

{"reactant": "CC1(C)C[C@](S)(CO)[C@@H]1Cl", "reactions_kcal_mol": [{"product": "CC(C)(C)C(Cl)C(=S)CO", "reaction_energy": -0.8, "error": 0.7}, {"product": "CC(C)(CCl)CC(=S)CO", "reaction_energy": -3.2, "error": 0.7}, {"product": "CC1(C)CC(=S)C1Cl.CO", "reaction_energy": 27.7, "error": 0.7, "type": "loss of methanol"}]}